Isomers by computed energy, kcal/mol (gas phase, electronic energies; best shapes found; from a machine-learned potential, ±0.5 kcal/mol)

C=NC(C)(C)CN(C)C < C/N=C\C(C)CN(C)C < CN(C)CC1(C)CN1C < [CH2-]/[N+](C)=C(/C)CN(C)C < CN(C)CC1(C)[CH-][NH+]1C
0.0, 1.5, 13.6, 35.6, 61.1

CCCN=C=S < CC1CNC1=S < C=N/C(S)=C\C < C=N/C(S)=C/C < CC1CN=C1S
0.0, 10.5, 23.4, 23.5, 24.0